Substituent effects on [R]C(C(=O)O)C(=O)O, calculated (gas phase, electronic energies; products apart; lowest routes found; from a machine-learned potential)

R = bromo: O=C(O)C(Br)C(=O)O → O.O=C=CBr.O=C=O

| R | barrier (eV) | reaction energy (eV) |
|---|---|---|
| trifluoromethoxy | 2.14 ± 0.04 | 1.57 ± 0.04 |
| bromo | 2.08 ± 0.02 | 1.27 ± 0.02 |
| hydroxy | 2.38 ± 0.01 | 1.83 ± 0.01 |
| H | 2.12 ± 0.01 | 1.24 ± 0.01 |
| amino | 2.08 ± 0.02 | 1.48 ± 0.02 |